Isomers, calculated energies in kcal/mol (gas phase, electronic energies; best shapes found; ±0.6 kcal/mol)

isomer,energy
CC(O)=C=C(N)Br,0
CC(N)=C=C(O)Br,2
CC(N)(O)C#CBr,10
C/C(N)=C(\O)[C]Br,20

isomer,energy
C/C(=C\CC=N)CN,0
C=C(CN)C(C)C=N,0
C/C(=C/CC=N)CN,1
C=C(CN)[C@H]1C[C@H]1N,13

isomer,energy
CC[BH2-][N+]#C[SiH2]C,0
CCN1BC1[SiH2]C,11
B/C(=N\CC)[SiH2]C,28
C=[N+]=C([BH2-]C)[SiH2]C,37

isomer,energy
CC12CCN(CC1)C2,0
C=CC1(C)CCNC1,10
C[C@H]1[C@H]2CNC[C@@]12C,14
C=CC(C)(C)CN=C,20
C=CC(C)CCN=C,21
C=CC1(C)[CH-]C[NH2+]C1,77